[R]NC(=S)Nc1ccncc1 ([1,3] hydrogen shift): calculated barriers against R (gas phase, no zero-point energy; closed-shell steps only; lowest routes found; from a machine-learned potential, ±0.8 kcal/mol)

R = formyl: O=CNC(=S)Nc1ccncc1 → O=C[NH2+]/C([S-])=N/c1ccncc1

barrier, reaction energy (kcal/mol)
- isopropenyl  43.8  25.6
- H  44.4  26.8
- 4-aminophenyl  44.5  25.0
- chloro  44.8  29.3
- methylthio  48.3  31.8
- formyl  60.3  43.5